Easiest reactions found, calculated (gas phase, no zero-point energy; reactants and products apart; machine-learned potential)

product, barrier, reaction energy (kcal/mol)

C=C=CC.CO
C/C=C(/C)OC	47.8 ± 0.3	-31.5 ± 0.3  (addition)
C=CC(C)OC	51.9 ± 0.3	-28.2 ± 0.3  (addition)
C=C(CC)OC	52.9 ± 0.2	-34.2 ± 0.3  (addition)
C=C(CC)CO	64.5 ± 0.3	-37.5 ± 0.3  (addition)
C=C(O)C(C)C	67.0 ± 2.1	-44.7 ± 0.3
C=C(C)C(C)O	79.8 ± 0.3	-41.3 ± 0.3
C=C=CP(C)C.CO
C=C(CP(C)C)OC	45.8 ± 0.6	-32.9 ± 0.6  (addition)
C=CC(OC)P(C)C	52.1 ± 0.6	-23.3 ± 0.6  (addition)
COC/C=C/P(C)C	54.0 ± 0.6	-25.1 ± 0.6  (addition)
C=C=C.COP(C)C	66.8 ± 0.6	-6.4 ± 0.6
C=C=CS(C)(=O)=O.CO
C=C(C=S(C)(=O)O)OC	15.9 ± 0.6	+5.2 ± 0.7  (addition)
C=C=CCC#N.CO
C=C(CCC#N)OC	46.4 ± 0.6	-36.5 ± 0.6  (addition)
C=C=CCC(=N)OC	52.5 ± 0.6	-14.5 ± 0.6  (addition)
C=C(C)C(O)CC#N	77.1 ± 0.6	-42.5 ± 0.6